Computed reactions and their energies (gas phase, no zero-point energy; ±2 kJ/mol)

C=C/[CH:1]=N/[CH:2]1C[CH2:3]1>>C=C[CH:1]1N=[CH:2]C[CH2:3]1
broken C2–C3; formed C1–C3
ΔE = -86 kJ/mol

C=[CH:1]/C=[N:2]/C1CC1>>C=[C:1]=C[NH:2]C1CC1
broken C1–H3; formed N2–H3
ΔE = 90 kJ/mol

C(/C=N/[CH:2]1CC1)=[CH2:1]>>C(=C/[CH3:1])/N=[C:2]1CC1
broken C2–H3; formed C1–H3
ΔE = 50 kJ/mol